Lowest calculated barriers found (electronic energies, gas phase; reactants and products apart; from a machine-learned potential)

**CC1=C2SC12C.O=C1CC2NP12**
1. CC1=C=[S+][C@]1(C)C(=O)C[C@@H]1N[P-]1; barrier 91 ± 9 kJ/mol, ΔE -24 ± 9 kJ/mol

* * *

**CO[C@]1(C)C[C@@H](C)[SiH2]N1**
1. CC1=N[SiH2]C(C)C1.CO; barrier 228 ± 3 kJ/mol, ΔE +74 ± 3 kJ/mol  (loss of methanol)
2. CC1=CC(C)[SiH2]N1.CO; barrier 236 ± 3 kJ/mol, ΔE +72 ± 3 kJ/mol  (loss of methanol)
3. C=C1CC(C)[SiH2]N1.CO; barrier 240 ± 3 kJ/mol, ΔE +75 ± 3 kJ/mol  (loss of methanol)
4. CN[SiH2]C(C)CC(C)=O; barrier 317 ± 3 kJ/mol, ΔE -6 ± 3 kJ/mol
5. C=C(CC(C)[SiH2]N)OC; barrier 323 ± 3 kJ/mol, ΔE +52 ± 3 kJ/mol
6. CO/C(C)=C\C(C)[SiH2]N; barrier 332 ± 3 kJ/mol, ΔE +50 ± 3 kJ/mol
7. C.COC1=N[SiH2]C(C)C1; barrier 416 ± 3 kJ/mol, ΔE +29 ± 3 kJ/mol  (loss of methane)
8. CO/C(C)=N\[SiH2]C(C)C; barrier 426 ± 3 kJ/mol, ΔE +32 ± 3 kJ/mol